Isomers, calculated energies in kcal/mol (electronic energies, gas phase; best shapes found; from a machine-learned potential, ±0.6 kcal/mol)

isomer,energy
O[C@@H]1C=N[C@H](O)CC1,0.0
N=CC(O)CCC=O,6.8
O[C@@H]1CC[C@@H]2O[C@@H]2N1,7.7
C=CC(O)C/N=C/O,12.1
C=CC(O)N/C=C\O,22.0